Addition, calculated barrier and reaction energy (gas phase, no zero-point energy; relative to separate molecules; closed-shell steps only; from a machine-learned potential)

barrier, reaction energy in eV
C#CCC=O.CC1CP1 | C=C(CC=O)P1CC1C | 2.45 ± 0.09 | -1.73 ± 0.03
C/C(=C/Br)ON.C=NC(=S)C=N | C=NC(=S)[C@H](N)[C@H](Br)C(=C)ON | 1.14 ± 0.04 | -1.01 ± 0.04
CCc1cnoc1.O=C(Cl)C#CF | CCc1conc1C(F)=C=C(O)Cl | 1.82 ± 0.04 | -1.17 ± 0.04
C#CC(C)Br.NNBCBr | C=C(B(CBr)NN)C(C)Br | 1.27 ± 0.03 | -2.09 ± 0.03
C=C/C=C/SC.CC1=CC1(O)S | CSC=C=CC[C@]1(C)C[C@]1(O)S | 1.75 ± 0.04 | -1.19 ± 0.04
C=C(N)OCO.S=C1CCCS1 | N=C(CC1(S)CCCS1)OCO | 0.63 ± 0.04 | -0.93 ± 0.04